Computed reactant, transition state and product (gas phase, electronic energies; ±0.8 kcal/mol)

O=C(F)C(=O)Cc1ccccc1 → O=C(F)C(=O)/C=C1\C=CC=CC1 ([1,3] hydrogen shift)

19
reactant, positions in Å
O 2.7 1.1 2.9
C 1.6 1.3 3.0
C 0.5 0.9 1.9
O -0.6 1.1 2.1
F 1.0 1.8 4.0
C 1.2 0.3 0.7
C 0.2 -0.1 -0.4
C 0.0 -1.5 -0.6
C -0.9 -1.9 -1.6
C -1.7 -1.0 -2.3
C -1.5 0.3 -2.0
C -0.6 0.8 -1.1
H 1.8 1.1 0.3
H 1.8 -0.5 1.0
H 0.6 -2.2 -0.1
H -1.0 -3.0 -1.8
H -2.4 -1.4 -3.0
H -2.1 1.1 -2.5
H -0.5 1.8 -0.9

19
transition state, 86.2 kcal/mol above the reactant
O 3.1 1.4 2.3
C 2.0 1.5 2.7
C 0.7 1.1 2.0
O -0.4 1.4 2.5
F 1.8 2.0 3.9
C 0.9 0.3 0.8
C -0.2 -0.0 -0.1
C -0.1 -1.4 -0.4
C -0.6 -1.9 -1.7
C -1.3 -1.0 -2.4
C -1.7 0.3 -1.9
C -1.1 0.8 -0.8
H 1.9 0.4 0.3
H 1.1 -1.2 0.3
H -0.2 -2.1 0.4
H -0.4 -2.9 -2.0
H -1.7 -1.3 -3.4
H -2.3 0.9 -2.5
H -1.3 1.8 -0.4

19
product, 25.7 kcal/mol relative to the reactant
O 2.9 1.2 2.7
C 1.9 1.9 2.6
C 0.7 1.6 1.7
O -0.2 2.3 1.6
F 1.7 3.0 3.3
C 0.9 0.3 0.9
C 0.0 -0.2 0.0
C 0.4 -1.5 -0.6
C -0.4 -1.8 -1.9
C -1.5 -1.1 -2.2
C -1.9 -0.0 -1.4
C -1.2 0.4 -0.3
H 1.8 -0.2 1.1
H 1.4 -1.6 -0.8
H 0.1 -2.3 0.1
H -0.1 -2.7 -2.5
H -2.1 -1.4 -3.1
H -2.9 0.5 -1.7
H -1.5 1.3 0.2

Bond lengths, start to saddle to product (Å; atoms in order): C6–H14 1.09, 1.62, 2.63; C8–H14 2.62, 1.40, 1.09